Substituent effects on [R]C=CC=C with hydrogen sulfide (addition), calculated (gas phase, electronic energies; relative to separate molecules; lowest routes found; ±0.5 kcal/mol)

R = carboxymethyl: C=C/C=C/CC(=O)O.S → C/C=C\C(S)CC(=O)O

| R | barrier (kcal/mol) | reaction energy (kcal/mol) |
|---|---|---|
| carboxymethyl | 32.2 | -18.2 |
| methyl | 33.1 | -17.3 |
| chloro | 33.8 | -16.2 |
| silyl | 34.6 | -16.5 |
| dihydroxyboryl | 34.7 | -16.9 |
| isopropenyl | 34.8 | -11.9 |